Easiest reactions found, calculated (gas phase, electronic energies; products apart; machine-learned potential, ±0.5 kcal/mol)

From C/C=N/C(C)=N\C
* C=N/C(C)=N\CC, ΔE = 4.6 kcal/mol, barrier 32.7 kcal/mol  ([1,5] hydrogen shift)
* C=CN/C(C)=N\C, ΔE = 3.1 kcal/mol, barrier 69.1 kcal/mol  ([1,3] hydrogen shift)
* CC1=NCC(C)N1, ΔE = -20.6 kcal/mol, barrier 84.9 kcal/mol
* C/C=N/C.CC#N, ΔE = 4.2 kcal/mol, barrier 87.6 kcal/mol